Computed activation energies (electronic energies, gas phase; machine-learned potential, ±3 kJ/mol)

CC([CH2:3]C(O)[C:1](CCN)=[O:2])=[O:4]>>CC1=[CH:3][C@H](O)[C@:1](CCN)([OH:2])[O:4]1
broken C3-H5; formed C1-O4, O2-H5
barrier 181 kJ/mol

NCC[C:1](C(O)CC([CH3:3])=[O:4])=[O:2]>>NCC[C@:1]1([OH:2])[C@@H](O)CC(=[CH2:3])[O:4]1
broken C3-H5; formed C1-O4, O2-H5
barrier 218 kJ/mol

CC(=O)[CH2:3][CH:1](C(=O)CCN)[OH:2]>>CC(=O)/[CH:3]=[CH:1]/C(=O)CCN.[OH2:2]
broken C1-O2, C3-H4; formed O2-H4
barrier 252 kJ/mol

CC(=O)[CH2:3][CH:1](O)[C:2](=O)CCN>>CC(=O)/[CH:3]=[CH:1]/O.NCC[CH:2]=O
broken C1-C2, C3-H4; formed C2-H4
barrier 343 kJ/mol

CC(=O)CC(O)[C:1](CC[NH2:3])=[O:2]>>CC(=O)C[C@H](O)[C@:1]1([OH:2])CC[NH:3]1
broken N3-H4; formed C1-N3, O2-H4
barrier 386 kJ/mol

CC(=O)[CH2:3][CH:1](C(=O)CCN)[OH:2]>>CC(=O)[CH3:3].NCCC(=O)[CH:1]=[O:2]
broken C1-C3, O2-H4; formed C3-H4
barrier 404 kJ/mol